Calculated reactions (gas phase, no zero-point energy; ±3 kJ/mol)

reaction, barrier (kJ/mol)
CO/C(=C/N)[C@@H]1C[C@H]1S>>CO/C(C=N)=C\CCS  207
CO/C(=C/N)[C@@H]1C[C@H]1S>>CO/C(C=N)=C\C(C)S  226
CO/C(=C/N)[C@@H]1C[C@H]1S>>CO/C(=C/N)CCC=S  243
CO/C(=C/N)[C@@H]1C[C@H]1S>>CO/C(=C/N)C(C)C=S  254